Computed reactions, easiest found (gas phase, electronic energies; products apart)

reactant: CCP1CC(Cl)=C1Br
product: C=C(Cl)/C(Br)=P/CC
reaction energy: +7.6 ± 0.6 kcal/mol
barrier: 28.4 ± 0.6 kcal/mol

reactant: CCP1CC(Cl)=C1Br
product: C=C.ClC1CP=C1Br
reaction energy: +30.9 ± 0.6 kcal/mol
barrier: 47.9 ± 0.6 kcal/mol

reactant: CCP1CC(Cl)=C1Br
product: CC.ClC1=C(Br)P=C1
reaction energy: +51.1 ± 0.6 kcal/mol
barrier: 81.4 ± 2.2 kcal/mol

reactant: NC1=C(F)CO1
product: C=C(F)C(N)=O
reaction energy: -49.1 ± 0.4 kcal/mol
barrier: 22.1 ± 0.4 kcal/mol

reactant: NC1=C(F)CO1
product: N=C=C(F)CO
reaction energy: -3.4 ± 0.4 kcal/mol
barrier: 70.2 ± 0.4 kcal/mol

reactant: NC1=C(F)CO1
product: F[C@]12CO[C@H]1N2
reaction energy: +10.4 ± 0.4 kcal/mol
barrier: 74.2 ± 0.5 kcal/mol

reactant: NC1=C(F)CO1
product: N/C(F)=C1/CO1
reaction energy: +6.8 ± 0.4 kcal/mol
barrier: 81.6 ± 0.4 kcal/mol